Calculated reactions, lowest barriers found (electronic energies, gas phase; products apart; machine-learned potential)

product, barrier, reaction energy (kcal/mol)

Start: CN[C@@H]1SSC(=O)C[C@H]1O
C/N=C/C(O)CC(=O)SS	39.1 ± 0.7	10.6 ± 0.7
C=C(O)SSC(C=O)NC	47.6 ± 0.7	25.6 ± 0.7
CN[C@H](SS)[C@H]1CC(=O)O1	62.5 ± 0.7	8.4 ± 0.7
CN[C@@H]1SS[C@]2(O)C[C@H]1O2	63.9 ± 0.7	25.1 ± 0.7
CNC1=CCC(=O)SS1.O	67.1 ± 0.7	8.1 ± 0.7  (loss of water)
CN[C@@H]1SSC[C@H]1O.[C-]#[O+]	75.5 ± 2.1	12.2 ± 0.7  (loss of carbon monoxide)

Start: C[C@@H]1CC(C)(C)S[C@@H]1O
CC(C=O)CC(C)(C)S	46.9 ± 0.6	11.8 ± 0.6

Start: CC(=O)C1(C=N)CC1=O
CC(=O)/C(C=C=O)=C/N	44.9 ± 0.6	-24.3 ± 0.6
C=C(O)C(=C=N)C(C)=O	51.7 ± 2.1	-10.3 ± 0.6
C#N.CC(=O)C1=C(O)C1	53.4 ± 0.6	30.9 ± 0.6  (loss of hydrogen cyanide)
C=C(O)C1(C=N)CC1=O	70.8 ± 0.6	13.1 ± 0.6  ([1,3] hydrogen shift)
C#N.CC(=O)C1CC1=O	95.8 ± 0.7	10.7 ± 0.6  (loss of hydrogen cyanide)